Lowest calculated barriers found (gas phase, electronic energies; reactants and products apart; closed-shell steps only)

reaction, reaction energy, barrier (kcal/mol)
COC(=O)/C(C)=C(/S)C=O>>COC1=C(C)C(=S)C(O)O1  6.1 ± 0.7  22.5 ± 0.7
COC(=O)/C(C)=C(/S)C=O>>COC(=O)[C@@]1(C)C(=S)[C@@H]1O  30.7 ± 0.7  34.9 ± 0.7
COC(=O)/C(C)=C(/S)C=O>>COC1=C(C)C(S)C(=O)O1  3.7 ± 0.7  51.4 ± 0.7
COC(=O)/C(C)=C(/S)C=O>>COC(=O)C(C)C(=S)C=O  3.2 ± 0.7  57.3 ± 0.7
COC(=O)/C(C)=C(/S)C=O>>CO[C@@H]1O[C@@]1(C)C(S)=C=O  42.7 ± 0.7  71.1 ± 0.7
COC(=O)/C(C)=C(/S)C=O>>C=O.CC(=C=O)C(S)C=O  42.8 ± 0.7  73.9 ± 0.7
COC(=O)/C(C)=C(/S)C=O>>CC(=C=O)C(=S)C=O.CO  31.0 ± 0.7  76.0 ± 0.7
COC(=O)/C(C)=C(/S)C=O>>CC1=C(S)C(=O)C1=O.CO  30.5 ± 0.7  76.8 ± 0.7
BrC1CBSC1>>C=CCSBBr  0.8 ± 0.4  35.5 ± 0.4
BrC1CBSC1>>B1C=CCS1.Br  14.2 ± 0.5  48.5 ± 0.4
BrC1CBSC1>>B1CC=CS1.Br  17.8 ± 0.5  52.8 ± 0.4
BrC1CBSC1>>BrC1C=[S+][BH2-]C1  36.9 ± 0.4  63.4 ± 0.5
BrC1CBSC1>>BrC1CCBS1  1.2 ± 0.4  67.0 ± 0.4
CS/C(C)=C\O.F[C@@H]1C[C@H]1CP>>CS[C@](C)(CO)PC[C@@H]1C[C@H]1F  -17.6 ± 0.8  47.0 ± 0.8
CS/C(C)=C\O.F[C@@H]1C[C@H]1CP>>CS[C@@](C)(CO)PC[C@@H]1C[C@H]1F  -17.4 ± 0.8  47.3 ± 2.2
CS/C(C)=C\O.F[C@@H]1C[C@H]1CP>>CS[C@@](C)(CO)[C@H](P)[C@@H]1C[C@H]1F  -12.7 ± 0.8  94.5 ± 0.8
C=CCC(Cl)CC(=C)C>>CC1=CC(Cl)CCCC1  -18.4 ± 0.6  50.1 ± 0.7
C=CCC(Cl)CC(=C)C>>CC1=C[C@@H](Cl)C[C@H](C)C1  -25.9 ± 0.6  54.6 ± 0.6
C=CCC(Cl)CC(=C)C>>C=C[C@@H]1[C@H](Cl)CC1(C)C  2.0 ± 0.6  62.1 ± 2.1
C=CCC(Cl)CC(=C)C>>Cl[C@@H]1C[C@H]2CC[C@@H](C1)C2  -34.6 ± 0.6  78.1 ± 0.7
B1COc2ccoc21>>C=[BH-]C1=[O+]C=CC1=O  35.5 ± 2.1  44.1 ± 0.6
B1COc2ccoc21>>C/B=C1/OC=CC1=O  20.8 ± 0.6  62.7 ± 0.6
B1COc2ccoc21>>C=C=C1OCBC1=O  46.5 ± 0.6  110.4 ± 0.6
C=C=C(CS)N=C>>C=C1CN=C1CS  -11.5 ± 0.5  30.3 ± 0.5
C=C=C(CS)N=C>>C=C=C1CSCN1  -12.7 ± 0.5  40.6 ± 0.5
C=C=C(CS)N=C>>C#C/C(CS)=N\C  -2.3 ± 0.5  40.6 ± 0.5
C=C=C(CS)N=C>>C#N.CC#CCS  1.6 ± 0.5  44.0 ± 0.5
C=C=C(CS)N=C>>C=NC#CC.C=S  29.2 ± 0.5  44.6 ± 0.5
C=C=C(CS)N=C>>C=C=C=NC.C=S  35.0 ± 0.5  54.9 ± 0.6
C=C=C(CS)N=C>>C=NC1=C(C)SC1  -21.2 ± 0.5  65.2 ± 0.6
C=C=C(CS)N=C>>C=NC1=CCSC1  -31.4 ± 0.5  65.9 ± 0.5
OC12CP1N=CO2>>C=C(O)/P=N\C=O  5.8 ± 0.5  37.2 ± 0.6
OC12CP1N=CO2>>OC1=CP=NCO1  -0.9 ± 0.5  43.1 ± 0.5
OC12CP1N=CO2>>O=C1CPN=CO1  -17.0 ± 0.5  43.6 ± 0.5
OC12CP1N=CO2>>C=P1=C(O)OC=N1  37.6 ± 0.5  46.4 ± 0.5
OC12CP1N=CO2>>O=C1CP=NCO1  -9.5 ± 0.5  48.9 ± 0.5
C=C(N)C(C=N)(CF)[SiH2]CC>>CC[SiH2]C(C=N)(CF)C(C)=N  -4.9 ± 0.8  64.5 ± 0.8
C=C(N)C(C=N)(CF)[SiH2]CC>>C#CN.CC[SiH2]/C(=C/N)CF  40.6 ± 0.8  71.2 ± 0.8